Easiest calculated reactions found for C#CC(=O)O, by partner (gas phase, electronic energies; relative to separate molecules; machine-learned potential)

| partner | products | barrier (kJ/mol) | reaction energy (kJ/mol) |
|---|---|---|---|
| silane | C=C=C(O)O[SiH3] | 138 ± 2 | -114 ± 2 |
| phosphaethene | C#CC(=O)OPC | 55 ± 2 | -140 ± 2 |
| hydroxyborane | C=C=C(O)OBO | 83 ± 2 | -153 ± 2 |
| methylenetrimethylphosphorane | CP1(C)(C)CC=C1C(=O)O | 20 ± 3 | -144 ± 3 |
| 1-methoxybutadiene | COC1C=CCC=C1C(=O)O | 71 ± 2 | -259 ± 2 |
| methyl azide | Cn1cc(C(=O)O)nn1 | 66 ± 3 | -315 ± 3 |
| formic acid | C#CC(O)(O)OC=O | 72 ± 1 | 20 ± 1 |
| ethanol | CCO/C=C/C(=O)O | 164 ± 2 | -183 ± 1 |
| pyridine | C#CC(=O)OC1C=CC=CN1 | 49 ± 3 | 31 ± 3 |
| trimethylphosphine | C#CC(=O)O[PH](C)(C)C | 67 ± 3 | 2 ± 3 |